Calculated reactions, lowest barriers found (gas phase, no zero-point energy; reactants and products apart; closed-shell steps only; machine-learned potential)

**CC(C)C(O)N(C)OC#N**
  C/N=C(\O)C(C)C.N=C=O   ΔE -2.31 ± 0.03 eV, barrier 0.83 ± 0.03 eV
  C=NC(O)C(C)C.N=C=O   ΔE -1.82 ± 0.03 eV, barrier 0.84 ± 0.03 eV
  C=NC(O)C(C)C.N#CO   ΔE -0.75 ± 0.03 eV, barrier 1.72 ± 0.03 eV
  CC(C)C1OC(=N)ON1C   ΔE -0.88 ± 0.03 eV, barrier 2.52 ± 0.03 eV
  C/N=C\C(C)C.O=C=NO   ΔE +0.59 ± 0.03 eV, barrier 3.11 ± 0.10 eV
**O=C1OCCC12OO2**
  O=C1CCOC(=O)O1   ΔE -3.77 ± 0.01 eV, barrier 1.13 ± 0.09 eV
  O=C1OCC=C1OO   ΔE -0.27 ± 0.01 eV, barrier 2.90 ± 0.01 eV
**C=C(CC)C(=N)F**
  C=C(C#N)CC.F   ΔE +0.21 ± 0.02 eV, barrier 2.22 ± 0.02 eV
  CC1(C(=N)F)CC1   ΔE +0.30 ± 0.02 eV, barrier 3.41 ± 0.09 eV
  CCC1(C)N=C1F   ΔE +1.42 ± 0.02 eV, barrier 4.35 ± 0.02 eV
  C=CCC.N#CF   ΔE +1.77 ± 0.02 eV, barrier 4.60 ± 0.02 eV
**CBNC(C)=O.CC(C)OC=S**
  CBNC(=O)OC(C)C.CC=S   ΔE -0.03 ± 0.04 eV, barrier 4.37 ± 0.04 eV
**CC(=C=C=CO)CCF**
  CC(=C=CC=O)CCF   ΔE -0.80 ± 0.03 eV, barrier 2.11 ± 0.03 eV
  C=CC(C)=C=C=CO.F   ΔE +0.35 ± 0.03 eV, barrier 2.76 ± 0.03 eV
  C=C(C#CCO)CCF   ΔE -0.14 ± 0.03 eV, barrier 2.91 ± 0.03 eV
  C[C@]1(C#CCO)C[C@H]1F   ΔE +0.28 ± 0.03 eV, barrier 3.41 ± 0.03 eV
**C=C=C1[SiH2]OCC1N**
  CC#C[SiH2]OCC=N   ΔE +0.13 ± 0.02 eV, barrier 1.74 ± 0.02 eV
  C#CC1=CCO[SiH2]1.N   ΔE +0.60 ± 0.02 eV, barrier 2.37 ± 0.02 eV
  C=C=C[SiH2]OCC=N   ΔE +0.47 ± 0.02 eV, barrier 2.94 ± 0.09 eV
  C=C=C([SiH2]O)C(=C)N   ΔE -0.22 ± 0.02 eV, barrier 3.49 ± 0.03 eV
**B/N=C/C(N)(CO)N(C)N**
  BN=CC(N)N(C)N.C=O   ΔE +0.98 ± 0.03 eV, barrier 3.96 ± 0.03 eV
**C/C=C1\C(=O)C=CNC1O**
  C/C=C(/C=O)C(=O)CC=N   ΔE +0.56 ± 0.03 eV, barrier 1.88 ± 0.03 eV
  C/C=C(/C=O)C(=O)/C=C\N   ΔE +0.12 ± 0.03 eV, barrier 2.27 ± 0.03 eV
  OC1NC=CC2=C1CCO2   ΔE +0.11 ± 0.03 eV, barrier 2.97 ± 0.03 eV
  C[C@H]1/C(=C\O)C(=O)[C@@H]1C=N   ΔE +0.94 ± 0.03 eV, barrier 3.08 ± 0.03 eV
  CC[C@]12C(=O)C=CN1[C@@H]2O   ΔE +0.71 ± 0.03 eV, barrier 3.43 ± 0.03 eV
  CC[C@]12C(=O)C=CN1[C@H]2O   ΔE +0.85 ± 0.03 eV, barrier 3.55 ± 0.03 eV